Computed reactions, easiest found (gas phase, electronic energies; products apart; closed-shell steps only; machine-learned potential, ±0.03 eV)

CC(N)(CSC#N)C1CC1
- CC1(C2CC2)CSC(=N)N1: barrier 2.46 eV, ΔE = -0.63 eV
- CC1(C2CC2)CS[C]NN1: barrier 3.56 eV, ΔE = +1.89 eV
- CC1(N)CS[C]NC12CC2: barrier 3.90 eV, ΔE = +0.93 eV
- C/C(N)=C/SC#N.C1CC1: barrier 4.12 eV, ΔE = +0.73 eV
- C1CC1.CC(=N)CSC#N: barrier 4.32 eV, ΔE = +0.82 eV